Lowest calculated barriers found (gas phase, electronic energies; reactants and products apart; ±3 kJ/mol)

Start: O=CC(=O)O.OCNC1C=C1

| product | reaction energy (kJ/mol) | barrier (kJ/mol) | kind |
|---|---|---|---|
| O=C(O)C([O-])/C=C\C=[NH+]\CO | -87 | 68 |  |
| O=C(O)C(O)N(CO)C1C=C1 | -76 | 105 | addition |
| O=CC(=O)O[C@H]1C[C@@H]1NCO | -157 | 108 | addition |
| O.O=CC(=O)N(CO)C1C=C1 | -36 | 126 |  |
| O=CC(O)(O)OCNC1C=C1 | -8 | 147 | addition |
| O=C=C(O)O[C@H]1C[C@H]1NCO | 0 | 174 | addition |